Easiest reactions found, calculated (gas phase, electronic energies; reactants and products apart; closed-shell steps only)

# CCC1=[N+](C)/C(=C/[O-])C1=O

| product | reaction energy (kcal/mol) | barrier (kcal/mol) | kind |
|---|---|---|---|
| C=[N+]1C(CC)=C([O-])C1C=O | -17 ± 1 | 53 ± 1 | [1,3] hydrogen shift |

---

# CCC(C)C(=S)CO

| product | reaction energy (kcal/mol) | barrier (kcal/mol) | kind |
|---|---|---|---|
| C/C=C(\S)CO.C=C | +29 ± 1 | 52 ± 1 | loss of ethylene |
| C/C=C\C.OCC=S | +28 ± 1 | 58 ± 1 |  |
| C=CCC.OCC=S | +29 ± 1 | 70 ± 1 |  |
| C=O.CCC(C)C=S | +24 ± 1 | 98 ± 1 | loss of formaldehyde |

---

# C=C(SC)N1CCN1C

| product | reaction energy (kcal/mol) | barrier (kcal/mol) | kind |
|---|---|---|---|
| C=NCC/N=C(\C)SC | -36 ± 1 | 31 ± 1 |  |
| C=NCC/N=C(/C)SC | -34 ± 1 | 32 ± 1 |  |

---

# CB(C)C(O)(Br)CO

| product | reaction energy (kcal/mol) | barrier (kcal/mol) | kind |
|---|---|---|---|
| C[B-](C)(Br)C(=[OH+])CO | -5 ± 1 | 6 ± 1 | [1,2] shift of a group |
| C=C(O)Br.CB(C)O | -16 ± 1 | 36 ± 1 |  |
| CO.C[B-](C)(Br)C#[O+] | -7 ± 1 | 73 ± 2 | loss of methanol |

---

# CN[SiH2]CC(=S)BO

| product | reaction energy (kcal/mol) | barrier (kcal/mol) | kind |
|---|---|---|---|
| CN[Si@@H]1C[C@H](BO)S1 | -28 ± 1 | 36 ± 1 |  |
| CN[SiH]1CC(=S)BO1.[H][H] | -9 ± 1 | 48 ± 1 | loss of hydrogen |
| CN[SiH2]/C=C(\S)BO | +4 ± 1 | 53 ± 1 | [1,3] hydrogen shift |
| CN1[SiH2]CC(BO)S1 | +2 ± 1 | 55 ± 1 |  |

---

# C=CC(=S)C=N.CC(C)(S)Br

| product | reaction energy (kcal/mol) | barrier (kcal/mol) | kind |
|---|---|---|---|
| C/C=C(/C=N)SSC(C)(C)Br | -29 ± 1 | 23 ± 1 | addition |
| C=CC(=S)C(N)SC(C)(C)Br | -19 ± 1 | 25 ± 2 | addition |
| CC(C)(Br)SC/C=C(/S)C=N | -20 ± 1 | 38 ± 2 | addition |
| CC(C)(Br)SCCC(=S)C=N | -22 ± 1 | 47 ± 1 | addition |

---

# C=C1C(=O)CSC1C

| product | reaction energy (kcal/mol) | barrier (kcal/mol) | kind |
|---|---|---|---|
| CC1SCC2=C1CO2 | +41 ± 1 | 65 ± 1 | ring closure (ring of 4) |
| C=C1[C@@H]2C[C@@]1(O)CS2 | +27 ± 1 | 100 ± 1 |  |

---

# C=C(Br)C(N)(OC)SC

| product | reaction energy (kcal/mol) | barrier (kcal/mol) | kind |
|---|---|---|---|
| C=C(Br)C(=N)OC.CS | +4 ± 1 | 38 ± 1 | loss of methanethiol |
| C=S.CO/C(N)=C(/C)Br | +21 ± 1 | 39 ± 1 |  |
| C=O.CS/C(N)=C(\C)Br | +3 ± 1 | 39 ± 1 | loss of formaldehyde |
| C=C(Br)C(=N)SC.CO | +6 ± 1 | 51 ± 1 | loss of methanol |
| C=CBr.COC(=N)SC | +7 ± 1 | 66 ± 1 |  |
| Br.C#CC(N)(OC)SC | +32 ± 1 | 73 ± 1 | loss of hydrogen bromide |